[1,4] hydrogen shift, calculated (electronic energies, gas phase; closed-shell steps only; machine-learned potential)

(reaction energy; kcal/mol)
CC1OC(S)=C(P)S1 → CC1OC(=S)C(=[PH3])S1: 17.9 ± 0.6
O=C=C1[C@@H](CO)[C@@H]1CN=O → O=[N+]=C[C@@H]1/C(=C\[O-])[C@H]1CO: 29.5 ± 2.1
CO/C=C(\F)C=O → C=[O+][CH-]C(F)C=O: 49.7 ± 0.5
CCC(C)(C)SC(=S)CO → CCC(C)(C)[SH+]C(=S)C[O-]: 65.1 ± 0.7
C/C=C(/Cl)N=O → C=C/C(Cl)=[NH+]/[O-]: -3.0 ± 0.4
C/C=C(/NC)SS → CCC(NC)=S=S: -12.8 ± 0.5